Computed reactions, easiest found (gas phase, electronic energies; products apart; closed-shell steps only; ±0.5 kcal/mol)

**FC1=C(CCl)NCO1**
  C=C1NCOC1(F)Cl   ΔE = -7 kcal/mol; activation energy 31 kcal/mol

---

**C[C@@H](CF)[C@H]1C[C@@H]1N**
  C[C@@H](C=N)[C@@H](C)CF   ΔE = -10 kcal/mol; activation energy 66 kcal/mol
  CC(/C=C/CN)CF   ΔE = -4 kcal/mol; activation energy 67 kcal/mol
  CC(CF)CCC=N   ΔE = -11 kcal/mol; activation energy 87 kcal/mol

---

**C=C=C(C)OC#N**
  CC#CCN=C=O   ΔE = -26 kcal/mol; activation energy 20 kcal/mol
  C=C=C=C.N=C=O   ΔE = 0 kcal/mol; activation energy 40 kcal/mol
  [C-]#[N+]C(=C)C(C)=O   ΔE = -23 kcal/mol; activation energy 40 kcal/mol
  CC#CCOC#N   ΔE = 0 kcal/mol; activation energy 53 kcal/mol
  CC1=C(N=C=O)C1   ΔE = -10 kcal/mol; activation energy 55 kcal/mol
  C#CC1(C)OC1=N   ΔE = 13 kcal/mol; activation energy 69 kcal/mol